Calculated reactions (gas phase, no zero-point energy; ±0.7 kcal/mol)

Start: CC#COC(S)(CC)CC

| product | barrier (kcal/mol) |
|---|---|
| CC=C=O.CCC(=S)CC | 22.1 |
| CC#CO.CCC(=S)CC | 42.3 |